Computed reactions, easiest found (gas phase, no zero-point energy; relative to separate molecules)

Reactant: C1=CCC=C1.ClC1=CCC1
Product: Cl[C@]12CC[C@H]1[C@H]1C=C[C@@H]2C1
Barrier: 0.78 ± 0.03 eV
Reaction energy: -1.39 ± 0.03 eV

Reactant: C1=CCC=C1.ClC1=CCC1
Product: ClC1=CC[C@H]1[C@@H]1C=CCC1
Barrier: 1.52 ± 0.03 eV
Reaction energy: -0.92 ± 0.03 eV

Reactant: C1=CCC=C1.ClC1=CCC1
Product: Cl[C@]1([C@H]2C=CCC2)C=CC1
Barrier: 1.66 ± 0.03 eV
Reaction energy: -0.90 ± 0.03 eV

Reactant: C1=CCC=C1.ClC1=CCC1
Product: ClC1=CC[C@H]1[C@H]1C=CCC1
Barrier: 2.24 ± 0.09 eV
Reaction energy: -0.92 ± 0.03 eV

Reactant: C1=CCC=C1.ClC1=CCC1
Product: ClC1=CCC[C@H]2C=C[C@@H]1C2
Barrier: 3.17 ± 0.09 eV
Reaction energy: -1.77 ± 0.03 eV

Reactant: C1=CCC=C1.ClC1=CCC1
Product: ClC1=C[C@H]2C=C[C@@H](CC1)C2
Barrier: 3.20 ± 0.03 eV
Reaction energy: -1.88 ± 0.03 eV

---

Reactant: BrC1=CCC1.C1=CCC=C1
Product: Br[C@H]1CC[C@@H]1C1C=CC=C1
Barrier: 1.31 ± 0.03 eV
Reaction energy: -1.28 ± 0.03 eV

Reactant: BrC1=CCC1.C1=CCC=C1
Product: BrC1(C2C=CC=C2)CCC1
Barrier: 1.37 ± 0.03 eV
Reaction energy: -1.29 ± 0.03 eV

Reactant: BrC1=CCC1.C1=CCC=C1
Product: BrC1=CC[C@H]1[C@@H]1C=CCC1
Barrier: 1.50 ± 0.03 eV
Reaction energy: -0.93 ± 0.03 eV

Reactant: BrC1=CCC1.C1=CCC=C1
Product: Br[C@]1([C@@H]2C=CCC2)C=CC1
Barrier: 1.55 ± 0.03 eV
Reaction energy: -0.95 ± 0.03 eV

Reactant: BrC1=CCC1.C1=CCC=C1
Product: Br[C@]1([C@H]2C=CCC2)C=CC1
Barrier: 1.64 ± 0.03 eV
Reaction energy: -0.95 ± 0.03 eV

Reactant: BrC1=CCC1.C1=CCC=C1
Product: BrC1=CC[C@H]1[C@H]1C=CCC1
Barrier: 2.22 ± 0.09 eV
Reaction energy: -0.93 ± 0.03 eV

Reactant: BrC1=CCC1.C1=CCC=C1
Product: BrC1=C[C@H]2C=C[C@@H](CC1)C2
Barrier: 3.14 ± 0.03 eV
Reaction energy: -1.76 ± 0.03 eV